Computed reactions and their energies (gas phase, electronic energies; relative to separate molecules; products apart, ions in contact; closed-shell steps only; from a machine-learned potential)

Reactions of CC(=O)/C(=C\N)C(C)N

| product | reaction energy (kJ/mol) |
|---|---|
| C/C(O)=C(/C=N)C(C)N | +31 ± 3 |
| C=C(O)/C(=C\N)C(C)N | +51 ± 3 |
| C/C(O)=C1/[C@H](C)N[C@H]1N | +112 ± 3 |
| C.CC1NC(=O)/C1=C\N | +67 ± 3 |

Reactions of CN/N=C(\C)C(Cl)=C(O)O

| product | reaction energy (kJ/mol) |
|---|---|
| CNN/C(C)=C(/Cl)C(=O)O | -40 ± 3 |
| C/[NH+]=N/C(C)=C=C(O)O.[Cl-] | +143 ± 3 |
| CN/N=C(\C)C(Cl)=C=O.O | +119 ± 3 |
| C.CNN=C=C(Cl)C(=O)O | +99 ± 3 |

Reactions of CSNC1(N)CON=CNO1

| product | reaction energy (kJ/mol) |
|---|---|
| CSNC(=N)CO/N=C\NO | +18 ± 3 |
| CSNC1(N)CON(C=N)O1 | -11 ± 3 |
| C=S.NC1(N)CON=CNO1 | +73 ± 3 |
| CSN.N=C1CON=CNO1 | +87 ± 3 |
| CSN.Nc1conc[nH]o1 | +141 ± 3 |

Reactions of CN1CN1N.CO/C=C(\C)Cl

| product | reaction energy (kJ/mol) |
|---|---|
| CO[C@H](NN1CN1C)[C@H](C)Cl | -97 ± 3 |

Reactions of C=C(N)C1=C(C)CCC1F

| product | reaction energy (kJ/mol) |
|---|---|
| C=C1CCC(F)/C1=C(/C)N | +6 ± 3 |
| C[C@]12CC[C@H](F)C1=C(N)C2 | +88 ± 3 |
| CC1=CCC(F)/C1=C(/C)N | -5 ± 3 |

Reactions of CC(C)OC(C)C[SiH3]

| product | reaction energy (kJ/mol) |
|---|---|
| C=CC.CC(C)O[SiH3] | -18 ± 2 |
| C/C=C/[SiH3].CC(C)O | +68 ± 2 |
| C=CC[SiH3].CC(C)O | +76 ± 2 |
| C.CC(C)O/C=C/[SiH3] | +67 ± 2 |

Reactions of C/C=C(\CC)C(C)Cl

| product | reaction energy (kJ/mol) |
|---|---|
| C=C/C(=C/C)CC.Cl | +73 ± 2 |
| C.C=CC(=C)C(C)Cl | +86 ± 2 |

Reactions of CCC(C)(C)CCCCO

| product | reaction energy (kJ/mol) |
|---|---|
| C=O.CCCC(C)(C)CC | +73 ± 2 |

Reactions of CC#CNOC.CCN=C1CC1

| product | reaction energy (kJ/mol) |
|---|---|
| CCN1C(C)=[C-][NH+](OC)C12CC2 | -33 ± 4 |

Reactions of C=C(C)C(=N)C(C)(N)CO

| product | reaction energy (kJ/mol) |
|---|---|
| CC(=N)CO.CC(C)=C=N | +103 ± 3 |
| C=C(C)C(=N)C(C)N.C=O | +91 ± 3 |
| C=C(C)C=N.CC(=N)CO | +63 ± 3 |

Reactions of [BH3-][O+](C(C)=O)C(=O)CC(F)F

| product | reaction energy (kJ/mol) |
|---|---|
| C=C=O.[BH3-]/[O+]=C(/O)CC(F)F | +69 ± 3 |
| [BH3-]O/C(C)=[O+]\C(=O)CC(F)F | -32 ± 3 |

Reactions of C=C(C)CC1CONC1=O

| product | reaction energy (kJ/mol) |
|---|---|
| C=C(C)CC1CON=C1O | +19 ± 3 |
| C=C(C)CC1C[OH+]N=C1[O-] | +173 ± 3 |
| CC1COC2=C(CON2)C1 | +54 ± 3 |
| C=C(C)CC(=C=O)CON | +123 ± 3 |
| C=C(C)CCCON=C=O | +84 ± 3 |